Lowest calculated barriers found (gas phase, no zero-point energy; reactants and products apart; closed-shell steps only)

OC1=CNC1=C=S
→ N=CC(O)=C=C=S: barrier 26 ± 2 kcal/mol; ΔE = -29 ± 1 kcal/mol  (ring opening)
→ OC1=CN=C1C=S: barrier 60 ± 1 kcal/mol; ΔE = +6 ± 1 kcal/mol  ([1,3] hydrogen shift)
→ OC1=C[N-]C1C#[S+]: barrier 64 ± 1 kcal/mol; ΔE = +29 ± 2 kcal/mol  ([1,2] hydrogen shift)
→ O=C=CNC=C=S: barrier 76 ± 1 kcal/mol; ΔE = -12 ± 1 kcal/mol

---

C=C(N)BC.O=C1CC(F)C1
→ C=C(N)[C@@]1(OBC)C[C@H](F)C1: barrier 14 ± 1 kcal/mol; ΔE = -45 ± 1 kcal/mol
→ C[BH-]1CC(F)CC(=O)CC1=[NH2+]: barrier 32 ± 1 kcal/mol; ΔE = -36 ± 1 kcal/mol

---

CNC(=O)SN=S
→ CN=C=O.S=NS: barrier 32 ± 1 kcal/mol; ΔE = +20 ± 2 kcal/mol
→ C/N=C(/O)SN=S: barrier 54 ± 2 kcal/mol; ΔE = +18 ± 2 kcal/mol  ([1,3] hydrogen shift)
→ COC(=N)SN=S: barrier 73 ± 2 kcal/mol; ΔE = +18 ± 2 kcal/mol  ([1,3] shift of a group)

---

BOC1C=CC1.N#CC1CC1
→ B(/N=C/C1CC1)OC1C=CC1: barrier 21 ± 1 kcal/mol; ΔE = -29 ± 1 kcal/mol  (addition)
→ BO[C@H]1C=C[C@H]1C(=N)C1CC1: barrier 40 ± 1 kcal/mol; ΔE = -9 ± 1 kcal/mol  (addition)
→ BOC1=CC(/N=C/C2CC2)C1: barrier 47 ± 1 kcal/mol; ΔE = -6 ± 1 kcal/mol  (addition)
→ BO[C@H]1C[C@H]2N=C=CCC[C@H]21: barrier 63 ± 2 kcal/mol; ΔE = -12 ± 1 kcal/mol

---

C/C=C(/O)C[C@H](N)[C@@H](O)ON
→ C/C=C(/O)CC(N)C=O.NO: barrier 49 ± 1 kcal/mol; ΔE = +17 ± 1 kcal/mol
→ CC=C=C[C@H](N)[C@@H](O)ON.O: barrier 91 ± 1 kcal/mol; ΔE = +34 ± 1 kcal/mol  (loss of water)

---

C=CC=C=C[SiH3]
→ [SiH3]/C=C1\C=CC1: barrier 37 ± 1 kcal/mol; ΔE = 0 ± 1 kcal/mol  (ring closure (ring of 4))
→ C#C/C=C\C[SiH3]: barrier 43 ± 1 kcal/mol; ΔE = +3 ± 1 kcal/mol  ([1,5] shift of a group)
→ C/C=C\C1=C[SiH2]1: barrier 44 ± 1 kcal/mol; ΔE = +2 ± 1 kcal/mol
→ C/C=C\C#C[SiH3]: barrier 46 ± 1 kcal/mol; ΔE = -7 ± 1 kcal/mol  ([1,5] hydrogen shift)
→ [SiH3]C1=CCC=C1: barrier 50 ± 1 kcal/mol; ΔE = -28 ± 1 kcal/mol
→ C=C/C=C/C=[SiH2]: barrier 54 ± 1 kcal/mol; ΔE = +4 ± 1 kcal/mol  ([1,3] hydrogen shift)
→ C/C=C/C#C[SiH3]: barrier 77 ± 1 kcal/mol; ΔE = -7 ± 1 kcal/mol  ([1,5] hydrogen shift)

---

O=C=C1O[C@H]2N=C[C@@H]12
→ O=C=C1C=CN=CO1: barrier 21 ± 1 kcal/mol; ΔE = -43 ± 1 kcal/mol  (ring opening)
→ O=C1C(=O)[C@H]2C=N[C@@H]12: barrier 23 ± 1 kcal/mol; ΔE = -29 ± 1 kcal/mol  ([3,3] sigmatropic shift)

---

CC#CC1=NC[C@H](C)[C@H]1S
→ CC#C[C@]12NC[C@H](C)[C@H]1S2: barrier 56 ± 1 kcal/mol; ΔE = +4 ± 1 kcal/mol
→ CC#C/C(C=S)=N/CCC: barrier 78 ± 1 kcal/mol; ΔE = +24 ± 1 kcal/mol
→ CC1=C=C2NC[C@H](C)[C@H]2S1: barrier 79 ± 1 kcal/mol; ΔE = +10 ± 1 kcal/mol
→ C=C[C@@H](S)[C@@H](C#CC)N=C: barrier 95 ± 1 kcal/mol; ΔE = +28 ± 1 kcal/mol

---

FC(F)C=C=CC1CC1
→ FC(F)/C=C1\C=CCC1: barrier 53 ± 2 kcal/mol; ΔE = -39 ± 1 kcal/mol  ([1,3] shift of a group)
→ C/C=C/C=C=CC(F)F: barrier 62 ± 2 kcal/mol; ΔE = -11 ± 1 kcal/mol
→ F.F/C=C/C#CC1CC1: barrier 68 ± 1 kcal/mol; ΔE = +17 ± 1 kcal/mol  (loss of hydrogen fluoride)
→ F.F/C=C\C#CC1CC1: barrier 71 ± 1 kcal/mol; ΔE = +17 ± 1 kcal/mol  (loss of hydrogen fluoride)
→ C=C(C)C=C=CC(F)F: barrier 72 ± 2 kcal/mol; ΔE = -12 ± 1 kcal/mol
→ C#CCC(F)F.C1=CC1: barrier 75 ± 1 kcal/mol; ΔE = +53 ± 1 kcal/mol
→ CC/C=C/C#CC(F)F: barrier 77 ± 1 kcal/mol; ΔE = -5 ± 1 kcal/mol

---

COc1ccc(C=C=CCF)cc1
→ COc1ccc(/C=C/C=C/F)cc1: barrier 64 ± 1 kcal/mol; ΔE = -15 ± 1 kcal/mol  ([1,3] hydrogen shift)
→ COc1ccc(/C=C\C=C\F)cc1: barrier 64 ± 1 kcal/mol; ΔE = -13 ± 1 kcal/mol  ([1,3] hydrogen shift)
→ CO[C@@]12C=C[C@]3(C=C1)C=C3[C@H]2CF: barrier 79 ± 1 kcal/mol; ΔE = +68 ± 1 kcal/mol

---

O=C=C=C(O)CCBr
→ O=C=CC(=O)CCBr: barrier 33 ± 1 kcal/mol; ΔE = -19 ± 1 kcal/mol  ([1,3] hydrogen shift)
→ O=C(C#CO)CCBr: barrier 54 ± 1 kcal/mol; ΔE = +18 ± 1 kcal/mol  ([1,5] hydrogen shift)
→ Br.C=CC(O)=C=C=O: barrier 61 ± 1 kcal/mol; ΔE = +18 ± 1 kcal/mol  (loss of hydrogen bromide)
→ C=CBr.O=CC#CO: barrier 74 ± 1 kcal/mol; ΔE = +51 ± 1 kcal/mol
→ CCBr.O=C=C=C=O: barrier 84 ± 1 kcal/mol; ΔE = -3 ± 1 kcal/mol

---

C#CB(N)CC.CCC#CNS
→ CCC#CN(S)/C=C/B(N)CC: barrier 48 ± 1 kcal/mol; ΔE = -31 ± 1 kcal/mol  (addition)